[R]NC(=S)NC(C)(C)C ([1,3] hydrogen shift): calculated barriers for 5 substituents R (gas phase, no zero-point energy; closed-shell steps only; lowest routes found; ±0.8 kcal/mol)

R = trifluoromethoxy: CC(C)(C)NC(=S)NOC(F)(F)F → CC(C)(C)[NH2+]/C([S-])=N/OC(F)(F)F

barrier, kcal/mol
CC(C)(C)NC(=S)NCC#N → CC(C)(C)[NH2+]/C([S-])=N/CC#N: 39.6
C=CNC(=S)NC(C)(C)C → C=C/N=C(\[S-])[NH2+]C(C)(C)C: 41.7
CC(C)(C)NC(=S)NOC(F)(F)F → CC(C)(C)[NH2+]/C([S-])=N/OC(F)(F)F: 41.8
CP(C)NC(=S)NC(C)(C)C → CP(C)/N=C(\[S-])[NH2+]C(C)(C)C: 42.0
CC(C)(C)NC(N)=S → CC(C)(C)[NH2+]C(=N)[S-]: 44.1